Easiest reactions found, calculated (electronic energies, gas phase; products apart; closed-shell steps only; ±3 kJ/mol)

reactant: O=C1C=CC(Cl)CNO1
product: N=CC(Cl)/C=C\C(=O)O
barrier: 206 kJ/mol
reaction energy: -146 kJ/mol

reactant: O=C1C=CC(Cl)CNO1
product: Cl.O=C1C=CC=CNO1
barrier: 227 kJ/mol
reaction energy: 45 kJ/mol

reactant: O=C1C=CC(Cl)CNO1
product: O=C=C/C=C(/Cl)CNO
barrier: 247 kJ/mol
reaction energy: 98 kJ/mol

reactant: O=C1C=CC(Cl)CNO1
product: O[C@]12C=C[C@H](Cl)CN1O2
barrier: 257 kJ/mol
reaction energy: 42 kJ/mol

reactant: O=C1C=CC(Cl)CNO1
product: N[C@H]1OC(=O)C=C[C@@H]1Cl
barrier: 292 kJ/mol
reaction energy: -182 kJ/mol